[1,5] shift of a group: 6 computed examples (gas phase, no zero-point energy; closed-shell steps only; ±3 kJ/mol)

barrier in kJ/mol
O=C/C=C1\C[SiH2]C=CO1 | C=C1/C=C\O[SiH2]/C=C\O1 | 102
CNNC1(O)C=CC=C1N | CNNC1=CC=CC1(N)O | 162
C=C/C(CCF)=C1\CC1Cl | FCCC1=CCC/C1=C/Cl | 167
C=CC1=C(C)N1C=N | CC1=NC/1=C\CC=N | 201
N#[N+]c1cccc([SiH3])c1 | N#[N+]C1=CC([SiH3])C=C=C1 | 375
N#[N+]c1cccc(CF)c1 | C=C1C=CC(F)C([N+]#N)=C1 | 436